Calculated reaction energies (electronic energies, gas phase; reactants and products apart; closed-shell steps only; ±0.6 kcal/mol)

C=C(C)[NH:1][C@H:2]1[C@@H](C)[O:3]1 → C=C(C)/[N:1]=[CH:2]/C(C)[OH:3] (rearrangement): broken N1-H4, C2-O3; formed O3-H4; ΔE = -14.1 kcal/mol

CC(=[CH2:1])[NH:2][C@@H:3]1[O:4][C@@H:5]1C → CC([CH2:1][CH:5](C)[CH:3]=[O:4])=[NH:2] (rearrangement): broken N2-C3, O4-C5; formed C1-C5; ΔE = -26.3 kcal/mol

C=C(C)[NH:1][C@@H:2]1[O:3][C@@H:4]1C → C=C(C)[NH:1][CH:4](C)[CH:2]=[O:3] (rearrangement): broken N1-C2, O3-C4; formed N1-C4; ΔE = -17.0 kcal/mol

C=C(C)N[C@@H:1]1[O:2][C@@H:3]1C → C=C(C)N[C:1](=[O:2])[CH2:3]C (rearrangement): broken C1-H4, O2-C3; formed C3-H4; ΔE = -37.4 kcal/mol

CC(=[CH2:1])[NH:2][C@@H]1O[C@@H]1C → CC([CH3:1])=[N:2][C@@H]1O[C@@H]1C ([1,3] hydrogen shift): broken N2-H3; formed C1-H3; ΔE = -3.7 kcal/mol

---

CC(C)C1(/C=C/Br)[CH2:1][NH:2][CH2:3]1 → CC(C)C(/C=C/Br)([CH3:1])[CH:3]=[NH:2] (rearrangement): broken C1-N2, C3-H4; formed C1-H4; ΔE = -14.2 kcal/mol

---

C[BH:1]CCC[C:2](C)=[S:3] → C[B:1]1CCC[CH:2](C)[S:3]1 (rearrangement): broken B1-H4; formed B1-S3, C2-H4; ΔE = -46.7 kcal/mol

CB[CH2:1][CH2:2]C[C:3](C)=[S:4] → CB/[CH:1]=[CH:2]/C[CH:3](C)[SH:4] (rearrangement): broken C1-H5, C2-H6; formed C3-H6, S4-H5; ΔE = 0.6 kcal/mol

CBCCCC([CH3:1])=[S:2] → CBCCCC(=[CH2:1])[SH:2] ([1,3] hydrogen shift): broken C1-H3; formed S2-H3; ΔE = 6.7 kcal/mol

CBCC[CH2:1]C(C)=[S:2] → CBCC/[CH:1]=C(/C)[SH:2] ([1,3] hydrogen shift): broken C1-H3; formed S2-H3; ΔE = 4.2 kcal/mol

CBC[CH2:1]C[C:2](C)=[S:3] → CBC[C@@H:1]1C[C@H:2](C)[S:3]1 (rearrangement): broken C1-H4; formed C1-S3, C2-H4; ΔE = 2.0 kcal/mol

---

CC(N)(N)[CH:3]=[O:4].COC1=[C:1](Cl)[CH2:2]1 → COC1=[CH:2][C:1]1(Cl)[O:4][CH2:3]C(C)(N)N (addition): broken C2-H5; formed C1-O4, H5-C3; ΔE = -17.6 kcal/mol

---

NNCOC[SH:3].Sc1c[c:2](=[O:1])oo1 → NNCOC[S:3][C:2]1([OH:1])C=C(S)OO1 (addition): broken S3-H4; formed O1-H4, C2-S3; ΔE = 7.2 kcal/mol

SCOCN[NH2:3].S[c:2]1cc(=[O:1])oo1 → SCOCN[NH:3][C:2]1(S)C=C([OH:1])OO1 (addition): broken N3-H4; formed O1-H4, C2-N3; ΔE = 11.9 kcal/mol

---

C=C[N:3]([CH:2](C)C#[CH:1])[CH3:4] → C=C[N:3]=[CH2:4].C[CH:2]=C=[CH2:1] (fragmentation): broken C2-N3, C4-H5; formed C1-H5; ΔE = 14.8 kcal/mol

C=[CH:4][N:3](C)[CH:2](C)C#[CH:1] → C=[C:4]=[N:3]C.C[CH:2]=C=[CH2:1] (fragmentation): broken C2-N3, C4-H5; formed C1-H5; ΔE = 19.7 kcal/mol

CN([CH:2](C)C#[CH:1])[CH:3]=[CH2:4] → CN1[C:2](C)=C=[CH:1][CH:3]1[CH3:4] (rearrangement): broken C2-H5; formed C1-C3, C4-H5; ΔE = 6.9 kcal/mol